Computed reactant, transition state and product (gas phase, no zero-point energy; from a machine-learned potential, ±4 kJ/mol)

C=C[C@H]1CCC[C@@H](ON=O)C1 → C=CC1CCCC(=O)C1.N=O

Start (Å)
C -1.65 -0.79 -0.11
C -0.94 -0.10 -1.26
C 0.49 -0.59 -1.42
C 1.32 -0.55 -0.13
C 0.56 -1.27 0.99
C -0.84 -0.69 1.19
O -0.90 1.33 -1.03
N -1.96 1.95 -1.71
O -1.98 3.10 -1.51
C 1.77 0.84 0.22
C 1.82 1.38 1.43
H -1.79 -1.84 -0.38
H -2.64 -0.35 0.02
H -1.49 -0.25 -2.19
H 0.98 -0.00 -2.20
H 0.44 -1.62 -1.78
H 2.23 -1.12 -0.34
H 0.47 -2.33 0.73
H 1.13 -1.23 1.92
H -1.36 -1.24 1.98
H -0.78 0.35 1.50
H 2.11 1.44 -0.63
H 1.49 0.86 2.32
H 2.20 2.39 1.57

Saddle point (Å), 167 kJ/mol above the start
C -1.63 -0.41 0.05
C -0.81 0.27 -1.04
C 0.46 -0.49 -1.38
C 1.34 -0.60 -0.12
C 0.54 -1.23 1.02
C -0.76 -0.49 1.31
O -0.76 1.57 -1.04
N -2.19 1.30 -2.45
O -3.26 1.43 -2.07
C 1.96 0.74 0.22
C 2.13 1.24 1.44
H -1.91 -1.42 -0.27
H -2.54 0.17 0.23
H -1.58 0.09 -2.11
H 0.99 0.04 -2.18
H 0.22 -1.50 -1.73
H 2.17 -1.27 -0.38
H 0.30 -2.26 0.73
H 1.15 -1.29 1.92
H -1.31 -1.00 2.10
H -0.55 0.52 1.65
H 2.31 1.31 -0.63
H 1.80 0.74 2.33
H 2.62 2.20 1.57

Product (Å), 12 kJ/mol from the start
C -1.45 -0.56 -0.28
C -0.49 -0.04 -1.32
C 0.83 -0.77 -1.40
C 1.52 -0.82 -0.03
C 0.56 -1.39 1.02
C -0.76 -0.62 1.09
O -0.74 0.92 -2.03
N -3.21 2.72 -1.64
O -3.75 2.10 -0.74
C 2.09 0.53 0.32
C 2.04 1.15 1.49
H -1.73 -1.58 -0.58
H -2.34 0.06 -0.27
H -2.34 2.21 -1.91
H 1.46 -0.29 -2.15
H 0.62 -1.79 -1.73
H 2.37 -1.50 -0.12
H 0.35 -2.43 0.76
H 1.04 -1.41 2.00
H -1.43 -1.09 1.80
H -0.59 0.40 1.44
H 2.61 1.03 -0.50
H 1.54 0.72 2.35
H 2.51 2.11 1.63

Changing bonds at start, saddle and product (Å; atoms numbered as listed): C2-H14 1.09, 1.34, 2.97; O7-N8 1.41, 2.03, 3.09; N8-H14 2.30, 1.39, 1.05


C=CC(S/C=C\C(=O)OC)S(C)(=O)=O → C=CC(S/C=C\C(=O)OC)S(=C)(=O)O ([1,3] hydrogen shift)

Start (Å)
C -0.93 2.67 0.13
C -1.16 1.57 -0.56
C -0.16 0.49 -0.83
S 1.54 0.90 -0.38
C 2.14 -0.53 0.43
C 1.60 -1.35 1.35
S -0.25 0.10 -2.60
C 0.84 -1.28 -2.80
O 0.26 1.20 -3.35
O -1.59 -0.36 -2.83
C 0.33 -1.27 2.09
O -0.10 -2.19 2.75
O -0.28 -0.08 2.00
C -1.49 0.03 2.75
H -1.73 3.40 0.28
H 0.03 2.88 0.58
H -2.14 1.38 -1.00
H -0.45 -0.44 -0.34
H 3.15 -0.76 0.11
H 2.19 -2.21 1.65
H 0.70 -1.59 -3.83
H 1.86 -0.95 -2.63
H 0.54 -2.07 -2.12
H -2.20 -0.74 2.44
H -1.87 1.02 2.53
H -1.28 -0.08 3.81

Saddle point (Å), 263 kJ/mol above the start
C -0.85 2.67 -0.06
C -1.13 1.52 -0.67
C -0.19 0.35 -0.79
S 1.52 0.73 -0.37
C 2.07 -0.71 0.48
C 1.53 -1.42 1.49
S -0.29 -0.29 -2.49
C 0.86 -1.41 -3.00
O 0.27 0.84 -3.34
O -1.66 -0.65 -2.71
C 0.30 -1.19 2.28
O -0.11 -2.00 3.07
O -0.27 0.00 2.07
C -1.44 0.25 2.86
H -1.59 3.45 -0.02
H 0.11 2.85 0.40
H -2.10 1.36 -1.12
H -0.54 -0.48 -0.19
H 3.03 -1.03 0.12
H 2.07 -2.29 1.82
H 0.84 -0.10 -3.85
H 1.80 -1.26 -2.49
H 0.50 -2.43 -3.04
H -2.20 -0.51 2.66
H -1.79 1.23 2.56
H -1.19 0.23 3.92

Product (Å), 189 kJ/mol from the start
C -0.80 2.65 -0.11
C -1.07 1.50 -0.73
C -0.15 0.32 -0.80
S 1.56 0.66 -0.33
C 2.05 -0.78 0.54
C 1.48 -1.45 1.55
S -0.19 -0.43 -2.47
C 0.87 -1.57 -2.87
O 0.31 0.90 -3.21
O -1.57 -0.74 -2.69
C 0.25 -1.18 2.32
O -0.19 -1.96 3.13
O -0.30 0.01 2.06
C -1.48 0.30 2.83
H -1.53 3.45 -0.10
H 0.15 2.82 0.39
H -2.02 1.35 -1.21
H -0.53 -0.50 -0.20
H 3.01 -1.14 0.20
H 1.99 -2.34 1.90
H 0.63 0.62 -4.08
H 1.92 -1.33 -2.79
H 0.50 -2.57 -2.78
H -2.25 -0.45 2.64
H -1.81 1.28 2.50
H -1.24 0.30 3.89

Changing bonds at start, saddle and product (Å; atoms numbered as listed): C8-H21 1.09, 1.56, 2.51; O9-H21 2.87, 1.21, 0.97